Easiest reactions found, calculated (gas phase, electronic energies; reactants and products apart; closed-shell steps only; from a machine-learned potential)

Start: C/N=C(\Br)C#CCC=N

| product | barrier (kJ/mol) | reaction energy (kJ/mol) |
|---|---|---|
| Br.CN=C=C=C=CC=N | 166 ± 3 | 127 ± 3 |
| C/N=C(\Br)C#C/C=C/N | 251 ± 3 | -19 ± 3 |

Start: ClC1=CCC=C1

| product | barrier (kJ/mol) | reaction energy (kJ/mol) |
|---|---|---|
| ClC1=CC=CC1 | 127 ± 2 | 0 ± 2 |
| ClC1C=C=CC1 | 415 ± 9 | 278 ± 9 |

Start: C#COCBO.N#CC(N)O

| product | barrier (kJ/mol) | reaction energy (kJ/mol) |
|---|---|---|
| C=C(NC(O)C#N)OCBO | 215 ± 3 | -199 ± 3 |

Start: CC1(C)SCC(=O)C1(C)N

| product | barrier (kJ/mol) | reaction energy (kJ/mol) |
|---|---|---|
| C=C(C)C(C)(N)C(=O)CS | 292 ± 3 | 89 ± 3 |
| C=C(N)C(=O)CSC(C)C | 416 ± 9 | 63 ± 3 |
| CC(=N)C(=O)CSC(C)C | 433 ± 3 | 57 ± 3 |

Start: O=NC1=COC1

| product | barrier (kJ/mol) | reaction energy (kJ/mol) |
|---|---|---|
| O=CC1=NOC1 | 95 ± 3 | -103 ± 2 |
| C=C(C=O)N=O | 108 ± 2 | -90 ± 9 |
| O/N=C1/C=[O+][CH-]1 | 241 ± 2 | 164 ± 9 |

Start: C[C+](C)[C@@H](C)[C@H]1CO1

| product | barrier (kJ/mol) | reaction energy (kJ/mol) |
|---|---|---|
| CC(C)C(C)C1=[O+]C1 | 96 ± 2 | -1 ± 1 |
| CC(C)=C(C)[CH+]CO | 111 ± 2 | -98 ± 1 |
| CC1CC=[O+]C1(C)C | 180 ± 1 | -198 ± 1 |
| C[C+](C)C(C)CC=O | 259 ± 8 | -84 ± 1 |
| CC(=O)C(C)[C+](C)C | 264 ± 9 | -122 ± 1 |

Start: C=C(C)OCSC(CO)OC

| product | barrier (kJ/mol) | reaction energy (kJ/mol) |
|---|---|---|
| C=C=C.COC(CO)SCO | 372 ± 3 | 146 ± 3 |

Start: CC(C)C(=S)/C=C\O

| product | barrier (kJ/mol) | reaction energy (kJ/mol) |
|---|---|---|
| CC(C)/C(S)=C/C=O | 24 ± 2 | 11 ± 2 |
| CC(C)C(S)=C=CO | 295 ± 2 | 127 ± 2 |
| CC(C)=C(S)/C=C\O | 301 ± 2 | 44 ± 2 |
| CC(C)C(=S)CC=O | 306 ± 2 | 31 ± 2 |
| CCC.O=CC=C=S | 315 ± 2 | 124 ± 2 |